Calculated reactions (gas phase, no zero-point energy; closed-shell steps only; machine-learned potential, ±2 kJ/mol)

C[C@@](F)(S)[C@H:1]([NH2:2])[OH:3] → CC(F)(S)[CH:1]=[O:3].[NH3:2] (loss of ammonia): broken C1-N2, O3-H4; formed N2-H4; barrier 178 kJ/mol

N[C@H](O)[C@:2](S)([CH3:1])[F:3] → NC(O)[C:2](S)=[CH2:1].[FH:3] (loss of hydrogen fluoride): broken C1-H4, C2-F3; formed F3-H4; barrier 201 kJ/mol

C[C@@:1]([C@H](N)O)([F:2])[SH:3] → C[C:1](C(N)O)=[S:3].[FH:2] (loss of hydrogen fluoride): broken C1-F2, S3-H4; formed F2-H4; barrier 201 kJ/mol

C[C@@](F)(S)[C@H:1]([NH2:2])[OH:3] → CC(F)(S)[CH:1]=[NH:2].[OH2:3] (loss of water): broken C1-O3, N2-H4; formed O3-H4; barrier 260 kJ/mol

* * *

C[N:1]1[CH2:2]N=[CH:3][C:4]1(C)[CH3:5] → C/[N:1]=[C:4](\C)[CH:3](N=[CH2:2])[CH3:5] (rearrangement): broken N1-C2, C4-C5; formed C3-C5; barrier 250 kJ/mol

CN1[CH2:1]N=C[C:2]1(C)[CH3:3] → Cn1[cH:1]nc[c:2]1C.[CH4:3] (loss of methane): broken C1-H4, C2-C3; formed C3-H4; barrier 252 kJ/mol

CN1C(C)(C)C=[N:2][CH2:1]1 → CN1C(C)(C)[CH-][NH+:2]=[CH:1]1 ([1,2] hydrogen shift): broken C1-H3; formed N2-H3; barrier 284 kJ/mol

CC1(C)C=N[CH2:2][N:1]1C → CC1(C)[CH-]N=[CH:2][NH+:1]1C ([1,2] hydrogen shift): broken C2-H3; formed N1-H3; barrier 304 kJ/mol

C[N:1]1CN=C[C:2]1(C)[CH3:3] → C[NH:1]C/N=C\[C:2](C)=[CH2:3] (rearrangement): broken N1-C2, C3-H4; formed N1-H4; barrier 374 kJ/mol